Lowest calculated barriers found (electronic energies, gas phase; reactants and products apart; closed-shell steps only)

Start: C=C=C/C=C/N.C=NC1C=NC1

| product | barrier (kcal/mol) | reaction energy (kcal/mol) | kind |
|---|---|---|---|
| C=C1C=C[C@@H](N)CN1[C@@H]1C=NC1 | 17.1 ± 0.8 | -51.7 ± 0.8 | [4+2] cycloaddition |
| C=CC(/C=C/N)C/N=C1/C=NC1 | 29.0 ± 0.8 | -36.2 ± 0.8 | addition |

Start: O=C(O)C(O)F.O=CCC(=O)O

| product | barrier (kcal/mol) | reaction energy (kcal/mol) | kind |
|---|---|---|---|
| O=C(O)C[C@@H](O)O[C@H](F)C(=O)O | 33.0 ± 0.8 | -11.9 ± 0.8 | addition |
| O.O=CCC(=O)OC(F)C(=O)O | 50.6 ± 0.8 | 5.9 ± 0.8 |  |
| CC(=O)O.O=COC(F)C(=O)O | 72.3 ± 0.9 | -6.0 ± 0.8 |  |

Start: CCC(F)=C=N.NC1CN=C1F

| product | barrier (kcal/mol) | reaction energy (kcal/mol) | kind |
|---|---|---|---|
| CC/C(F)=C\N[C@@]1(F)N=C[C@@H]1N | 32.9 ± 0.9 | -33.8 ± 0.8 | addition |
| CC[C@@](F)(C=N)[C@]1(F)N=C[C@H]1N | 40.6 ± 0.8 | -38.1 ± 0.8 | addition |
| CCC(F)=C=N/C(F)=N\C[CH-][NH3+] | 64.6 ± 0.8 | 35.5 ± 0.8 |  |
| CC[C@@]1(F)[C]NC[C@H](N)C(F)=N1 | 67.6 ± 2.2 | -23.3 ± 0.8 |  |

Start: C=CC/C(SC)=C(/N)F

| product | barrier (kcal/mol) | reaction energy (kcal/mol) | kind |
|---|---|---|---|
| C=CCC(=C=N)SC.F | 58.1 ± 0.6 | 22.6 ± 0.6 | loss of hydrogen fluoride |
| C.C=CCC(=S)C(=N)F | 61.7 ± 0.6 | 12.9 ± 0.6 | loss of methane |
| C=CCC(C)(S)C(=N)F | 67.5 ± 0.7 | -8.0 ± 0.6 |  |
| CS[C@@H]1CC=C[C@]1(N)F | 90.4 ± 0.7 | -17.4 ± 0.6 |  |

Start: COC#CC(=O)CC(=O)O

| product | barrier (kcal/mol) | reaction energy (kcal/mol) | kind |
|---|---|---|---|
| C=C(O)C#COC.O=C=O | 26.7 ± 0.4 | 5.0 ± 0.4 | loss of carbon dioxide |
| CO[C]C1OC(=O)CC1=O | 57.2 ± 0.5 | 17.2 ± 0.4 |  |
| CO/C=C1/OC(=O)CC1=O | 71.7 ± 0.4 | -24.9 ± 0.4 |  |

Start: BC(=C)C(=C)CCC

| product | barrier (kcal/mol) | reaction energy (kcal/mol) | kind |
|---|---|---|---|
| BC1=C(CCC)CC1 | 37.7 ± 0.6 | 3.5 ± 0.6 | ring closure (ring of 4) |
| BC(=C)C(=C)C.C=C | 57.7 ± 0.6 | 24.6 ± 0.6 | loss of ethylene |

Start: N[C@@H]1C[C@@H]2CNC(O)=C=C21

| product | barrier (kcal/mol) | reaction energy (kcal/mol) | kind |
|---|---|---|---|
| N[C@@H]1C[C@@H]2CNC(=O)C=C21 | 16.6 ± 0.7 | -51.2 ± 0.7 | [1,3] hydrogen shift |

Start: C=C=C(OC)P(C)C

| product | barrier (kcal/mol) | reaction energy (kcal/mol) | kind |
|---|---|---|---|
| C=PC.CC#COC | 48.0 ± 0.6 | 38.8 ± 0.6 |  |
| C=O.CC#CP(C)C | 49.0 ± 0.6 | 5.1 ± 0.6 | loss of formaldehyde |
| C=C(C)C(=O)P(C)C | 65.2 ± 0.6 | -36.5 ± 0.6 | [1,3] shift of a group |
| C=C(C)/C(OC)=P\C | 79.3 ± 0.7 | -11.7 ± 0.6 | [1,3] shift of a group |
| C.C#C/C(OC)=P/C | 80.3 ± 0.6 | 24.3 ± 0.6 | loss of methane |

Start: C=C=C(O)F.O=C(O)CCF

| product | barrier (kcal/mol) | reaction energy (kcal/mol) | kind |
|---|---|---|---|
| C=CC(=O)F.O=C(O)CCF | -3.2 ± 0.8 | -42.9 ± 0.8 |  |
| C/C(OC(=O)CCF)=C(/O)F | 28.3 ± 0.8 | -33.9 ± 0.8 | addition |
| C/C(O/C(O)=C/CF)=C(/O)F | 39.9 ± 0.8 | -9.1 ± 0.8 | addition |
| C#CC(O)(F)C(O)(O)CCF | 44.3 ± 0.8 | -6.1 ± 0.8 | addition |
| C#C[C@@](O)(F)O[C@@H](O)CCF | 48.3 ± 0.8 | 0.3 ± 0.8 | addition |

Start: CCC(F)(Br)C(C)=C=S

| product | barrier (kcal/mol) | reaction energy (kcal/mol) | kind |
|---|---|---|---|
| CC/C(F)=C(/C)C(=S)Br | 32.9 ± 0.6 | -3.8 ± 0.6 | [1,3] shift of a group |
| Br.C/C=C(\F)C(C)=C=S | 35.5 ± 0.6 | 19.8 ± 0.7 | loss of hydrogen bromide |
| CC(=C=S)[C@@H](F)[C@H](C)Br | 64.7 ± 0.7 | 2.1 ± 0.6 |  |
| C/C=C(/F)Br.CC#CS | 65.0 ± 0.7 | 42.5 ± 0.6 |  |
| CCC(=S)/C(C)=C(\F)Br | 81.1 ± 0.7 | 2.5 ± 0.6 | [1,3] shift of a group |

Start: C=C=C(C=S)CBC

| product | barrier (kcal/mol) | reaction energy (kcal/mol) | kind |
|---|---|---|---|
| C=C1SC=C1CBC | 23.7 ± 0.6 | -8.3 ± 0.6 | ring closure (ring of 4) |
| C#C/C(=C\S)CBC | 33.6 ± 0.6 | 2.6 ± 0.6 | [1,5] hydrogen shift |
| C=C1CBC/C1=C/S | 65.4 ± 0.7 | -23.2 ± 0.6 |  |

Start: C1=C2[C-]3CC[N+]123

| product | barrier (kcal/mol) | reaction energy (kcal/mol) | kind |
|---|---|---|---|
| C1#CCCN=C1 | 5.1 ± 0.4 | -74.4 ± 0.4 |  |
| C#CC1=NCC1 | 13.7 ± 0.5 | -90.3 ± 0.4 |  |